Computed reactions, easiest found (gas phase, electronic energies; products apart; machine-learned potential, ±0.6 kcal/mol)

# C=NC(=O)SC(F)=S

| product | reaction energy (kcal/mol) | barrier (kcal/mol) |
|---|---|---|
| O=C=NCSC(F)=S | -19.1 | 8.2 |
| C=NC(=S)OC(F)=S | +10.3 | 31.0 |
| O=C=NCF.S=C=S | -24.3 | 34.6 |
| C=NC(=O)F.S=C=S | -18.0 | 36.0 |
| O=C1N=CC(F)(S)S1 | -18.6 | 68.1 |